Calculated barriers (electronic energies, gas phase; machine-learned potential)

reaction, barrier (kJ/mol)
C=CN1CNC[SiH2]C1(C)S>>C/C=[N+]1/CNC[SiH2]C1(C)[S-]  100 ± 3
C=CN1CNC[SiH2]C1(C)S>>C=C[NH+]1CNC[SiH2]C1(C)[S-]  143 ± 3
C=CN1CNC[SiH2]C1(C)S>>C=CN1CNC[SiH2]C1=C.S  160 ± 3
C=CN1CNC[SiH2]C1(C)S>>C/C=N/CNC[SiH2]C(C)=S  162 ± 3
C=CN1CNC[SiH2]C1(C)S>>C=NC[SiH2]C(C)(S)/N=C/C  200 ± 3
C=CN1CNC[SiH2]C1(C)S>>C=C(S)[SiH2]CNC/N=C\C  200 ± 3
C=CN1CNC[SiH2]C1(C)S>>CC12[SiH2]CNCN1CCS2  249 ± 9
C=C=C1CCC1CC=O>>CC#CCC/C=C/C=O  176 ± 2
C=C=C1CCC1CC=O>>C=C1C2=CC[C@H]2C[C@H]1O  197 ± 2
C=C=C1CCC1CC=O>>C=COC(=C)C1=CCC1  199 ± 2
C=C=C1CCC1CC=O>>C=C1OCCC2=C1CC2  300 ± 2